Calculated relative energies of isomers, kcal/mol (gas phase, electronic energies; best shapes found; machine-learned potential, ±0.6 kcal/mol)

CC1CO/C1=C/C(N)=O  0
CC(C#CC(N)=O)CO  14
CC(C#CC(=N)O)CO  25

---

C=CC(O)(Br)C(Cl)=C=C=O  0
C[C@H]1OC(=O)C2=C(Cl)[C@@]21Br  10
C[C@H]1O[C@]1(Br)C(Cl)=C=C=O  12

---

N#C[C@H]1C(=O)[C@@H]2C[C@H]12  0
O=C1N=C=C[C@H]2C[C@@H]12  29
OC1=C2CC2C=C=N1  70

---

C=C=C1CSN=N1  0
C#CC1CSN=N1  5
C#CC1=NNSC1  8

---

CCB(CN)OCC(C)PN  0
C[C@@H](BOC[C@@H](C)PN)CN  8
C=C(C[OH+][BH-](CC)CN)PN  47
CCC(C)(PN)[O+]1C[BH-]1CN  54
CC[BH-](CN)[O+]1CC1(C)PN  63

---

O=C=C1CCCCC1=O  0
C=CCC(=C=O)C(C)=O  18
O=C1CC2=C1CCCO2  20
C=C1OCCCC1=C=O  26
C=CCC(=C=O)C(=C)O  34
C=C=C(C=O)CCC=O  37
C#CC(=C=O)CCCO  52